Calculated relative energies of isomers, kcal/mol (gas phase, electronic energies; best shapes found; ±0.6 kcal/mol)

| isomer | energy |
|---|---|
| CP(C)CC(Br)c1cccs1 | 0 |
| CP(C)[C@H]1[C@H](Br)[C@@]12C=CCS2 | 30 |
| C=C=CC(=S)C(Br)CP(C)C | 47 |
| CP(C)CC(Br)C=C=CC=S | 48 |
| CP1C[C@H]2C=C[C@@H](S2)[C@H](Br)C1 | 63 |

| isomer | energy |
|---|---|
| C[C@]12CO[C@H](S1)[C@@H](F)C2 | 0 |
| CC1=CO[C@H](S)[C@@H](F)C1 | 7 |
| C[C@@H](C=O)C[C@H](F)C=S | 16 |
| C/C(=C/O)CC(F)C=S | 22 |

| isomer | energy |
|---|---|
| CC(Cl)C(=N)CBr | 0 |
| C[C@H](Cl)[C@@H](Br)C=N | 4 |
| C[C@H](Cl)[C@]1(Br)CN1 | 18 |
| [CH2-]/[NH+]=C(/Br)C(C)Cl | 38 |

| isomer | energy |
|---|---|
| ClC1=CC=CC(Cl)C1 | 0 |
| ClC1=CC(Cl)C=CC1 | 1 |
| ClC1=CC(Cl)CC=C1 | 1 |
| CC1(Cl)C=CC(Cl)=C1 | 5 |
| C=C1CC(Cl)=CC1Cl | 7 |
| ClC1=C[C@H]2C[C@@]2(Cl)C1 | 14 |
| C=C(Cl)/C=C\C(=C)Cl | 27 |